Calculated reaction path (gas phase, electronic energies; from a machine-learned potential, ±0.03 eV)

CC#C[C@H](Cl)[C@@H](C)OC → CC#C/C=C(/C)OC.Cl (loss of hydrogen chloride)

Start (Å)
C 2.937 0.958 -2.180
C 2.168 0.476 -1.038
C 1.535 0.082 -0.092
C 0.752 -0.414 1.027
Cl 1.433 -1.986 1.581
C -0.725 -0.586 0.664
C -1.562 -1.125 1.806
O -1.150 0.713 0.298
C -2.211 0.708 -0.629
H 3.713 1.649 -1.859
H 2.289 1.476 -2.885
H 3.411 0.128 -2.700
H 0.828 0.258 1.879
H -0.781 -1.253 -0.204
H -1.450 -0.485 2.682
H -2.614 -1.135 1.522
H -1.270 -2.139 2.069
H -2.432 1.745 -0.867
H -3.110 0.240 -0.218
H -1.927 0.181 -1.543

Saddle point (Å), 2.34 eV above the start
C 3.130 1.528 -1.626
C 2.239 0.856 -0.700
C 1.497 0.268 0.061
C 0.635 -0.405 0.913
Cl 0.525 -2.917 -0.153
C -0.783 -0.388 0.753
C -1.639 -0.607 1.986
O -1.242 0.581 -0.130
C -2.183 0.073 -1.067
H 3.841 2.147 -1.082
H 2.573 2.151 -2.321
H 3.692 0.783 -2.188
H 1.053 -0.996 1.717
H -0.659 -1.458 0.234
H -1.676 0.299 2.587
H -2.651 -0.868 1.687
H -1.239 -1.426 2.579
H -2.514 0.920 -1.660
H -3.045 -0.371 -0.565
H -1.718 -0.674 -1.710

Product (Å), 0.21 eV from the start
C 3.331 1.542 -1.558
C 2.379 0.927 -0.640
C 1.582 0.428 0.120
C 0.670 -0.191 1.017
Cl -0.224 -2.824 -1.289
C -0.670 -0.169 0.856
C -1.605 -0.847 1.803
O -1.176 0.520 -0.194
C -2.492 0.205 -0.628
H 4.052 2.150 -1.013
H 2.816 2.182 -2.272
H 3.880 0.783 -2.114
H 1.065 -0.691 1.889
H 0.225 -1.882 -0.533
H -2.300 -0.133 2.244
H -2.188 -1.619 1.300
H -1.034 -1.313 2.600
H -2.688 0.868 -1.464
H -3.229 0.387 0.154
H -2.555 -0.830 -0.965

Changing bonds at start, saddle and product (Å; atoms numbered as listed): C4–Cl5 1.80, 2.73, 3.61; C6–H14 1.10, 1.20, 2.38; Cl5–H14 2.94, 1.92, 1.29